Loss of acetone, calculated (gas phase, no zero-point energy; products apart; closed-shell steps only; machine-learned potential)

barrier, reaction energy in kcal/mol
- CC(=O)CC(C)(O)CNO → CC(=O)CNO.CC(C)=O: 87.8 ± 0.7, 15.2 ± 0.7
- C=C(C)O[C@@H]1C[C@H]1C → CC(C)=O.CC1C=C1: 62.3 ± 0.4, 30.9 ± 0.3
- COC(C)(C)OC#CCO → CC(=C=O)CO.CC(C)=O: 61.9 ± 0.4, -32.4 ± 0.4
- COC(C)(C)OC#CCO → CC(C)=O.COC#CCO: 64.4 ± 0.4, 10.0 ± 0.4